Computed reactions and barriers (electronic energies, gas phase; reactants and products apart; from a machine-learned potential)

reactant: CSC[C:2]#[CH:1].[C-]#[N+]C(=N)[C:4](F)=[C:3]=O
product: [C-]#[N+]C(=N)[C:4]1(F)[C:2](CSC)=[CH:1][C:3]1=O
bonds: formed C1–C3, C2–C4
reaction energy: -226 ± 4 kJ/mol
barrier: 52 ± 4 kJ/mol

reactant: CS[CH2:2]C#[CH:1].[C-]#[N+][C:4](C(F)=C=O)=[NH:3]
product: [C-]#[N+][C:4](C(F)=C=O)([CH:1]=C=[CH:2]SC)[NH2:3]
bonds: broken C2–H5; formed C1–C4, H5–N3
reaction energy: -78 ± 4 kJ/mol
barrier: 142 ± 4 kJ/mol


reactant: C/C(C=[O:1])=C/[CH2:2]CO
product: CC(=C/[OH:1])/C=[CH:2]/CO
bonds: broken C2–H3; formed O1–H3
reaction energy: 29 ± 1 kJ/mol
barrier: 147 ± 1 kJ/mol

reactant: C/[C:1](C=O)=C/[CH2:2][CH2:3][OH:4]
product: C[CH:1](C=O)C=[CH2:2].[CH2:3]=[O:4]
bonds: broken C2–C3, O4–H5; formed C1–H5
reaction energy: 101 ± 1 kJ/mol
barrier: 202 ± 1 kJ/mol

reactant: C/C(C=[O:1])=[CH:2]/CCO
product: CC1=C[O:1][CH:2]1CCO
bonds: formed O1–C2
reaction energy: 97 ± 1 kJ/mol
barrier: 236 ± 1 kJ/mol

reactant: C/[C:1](C=O)=[CH:2]/CC[OH:3]
product: C[C@@H:1](C=O)[C@@H:2]1CC[O:3]1
bonds: broken O3–H4; formed C1–H4, C2–O3
reaction energy: 49 ± 1 kJ/mol
barrier: 281 ± 1 kJ/mol

reactant: C/[C:1](C=O)=[CH:2]/CC[OH:3]
product: C[C:1]1(C=O)[CH2:2]CC[O:3]1
bonds: broken O3–H4; formed C1–O3, C2–H4
reaction energy: -36 ± 1 kJ/mol
barrier: 309 ± 1 kJ/mol


reactant: CC[C@@H](C1=C[C@@H]1[CH:2]=[CH2:1])C(=[CH2:3])[CH3:4]
product: CC[C@H]1C2=C[C@@H]2[CH2:2][CH2:1][CH2:3]C1=[CH2:4]
bonds: broken C4–H5; formed C1–C3, C2–H5
reaction energy: -57 ± 2 kJ/mol
barrier: 199 ± 2 kJ/mol


reactant: C/[C:4](O)=C/[O:3][N:2]=[CH2:1]
product: C[CH:4](O)C=[O:3].[CH:1]#[N:2]
bonds: broken C1–H5, N2–O3; formed C4–H5
reaction energy: -133 ± 2 kJ/mol
barrier: 70 ± 2 kJ/mol

reactant: C=[N:1][O:2]/C=[C:3](/C)O
product: C=[N:1][C:3](C)(O)C=[O:2]
bonds: broken N1–O2; formed N1–C3
reaction energy: -165 ± 2 kJ/mol
barrier: 81 ± 9 kJ/mol

reactant: C/C(=C/O[N:2]=[CH2:1])[OH:3]
product: CC1=CO[NH:2][CH2:1][O:3]1
bonds: broken O3–H4; formed C1–O3, N2–H4
reaction energy: -7 ± 2 kJ/mol
barrier: 199 ± 2 kJ/mol


reactant: C1=CC([C:1]#[CH:2])CC1.CC[OH:3]
product: CC[O:3]/[CH:2]=[CH:1]/C1C=CCC1
bonds: broken O3–H4; formed C1–H4, C2–O3
reaction energy: -133 ± 2 kJ/mol
barrier: 222 ± 2 kJ/mol

reactant: C#CC1CC[CH:1]=[CH:2]1.CC[OH:3]
product: C#C[C@@H]1CC[CH2:1][C@H:2]1[O:3]CC
bonds: broken O3–H4; formed C1–H4, C2–O3
reaction energy: -70 ± 2 kJ/mol
barrier: 240 ± 2 kJ/mol

reactant: C1=CC([C:1]#[CH:2])CC1.OC[CH3:3]
product: OC[CH2:3][C:1](C1C=CCC1)=[CH2:2]
bonds: broken C3–H4; formed C1–C3, C2–H4
reaction energy: -157 ± 2 kJ/mol
barrier: 354 ± 9 kJ/mol


reactant: C[C@H](O)[C@@:2](C)([NH:1]C)[NH2:3]
product: CC(O)[C:2](C)=[NH:3].C[NH2:1]
bonds: broken N1–C2, N3–H4; formed N1–H4
reaction energy: 57 ± 2 kJ/mol
barrier: 202 ± 2 kJ/mol

reactant: C[C@H](O)[C@@:2](C)([NH:1]C)[NH2:3]
product: CC(O)/[C:2](C)=[N:1]/C.[NH3:3]
bonds: broken N1–H4, C2–N3; formed N3–H4
reaction energy: 38 ± 2 kJ/mol
barrier: 246 ± 2 kJ/mol

reactant: CN[C@@:1](C)([NH2:2])[C@H:3](C)O
product: CN/[C:1](C)=[C:3](/C)O.[NH3:2]
bonds: broken C1–N2, C3–H4; formed N2–H4
reaction energy: 53 ± 2 kJ/mol
barrier: 281 ± 2 kJ/mol

reactant: C[C@H](O)[C@](N)([NH:1]C)[CH3:2]
product: C[C@H](O)[C@](N)([NH2+:1]C)[CH2-:2]
bonds: broken C2–H3; formed N1–H3
reaction energy: 255 ± 2 kJ/mol
barrier: 282 ± 2 kJ/mol

reactant: CN[C@@:1]([C@H](C)O)([CH3:2])[NH2:3]
product: CN[C:1](C(C)O)=[NH:3].[CH4:2]
bonds: broken C1–C2, N3–H4; formed C2–H4
reaction energy: 26 ± 2 kJ/mol
barrier: 348 ± 2 kJ/mol